Calculated reaction energies (gas phase, no zero-point energy; reactants and products apart; closed-shell steps only; machine-learned potential, ±0.6 kcal/mol)

# CC[C@H](C)[C@]1(O)CS1

| product | reaction energy (kcal/mol) | kind |
|---|---|---|
| CCC(C)C(=O)CS | -9.2 |  |
| CCC(C)C(=O)SC | -17.6 |  |

# BN(C)C(C)O.ClC1=NCC=N1

| product | reaction energy (kcal/mol) | kind |
|---|---|---|
| CC(O)N(C)BN1CCN=C1Cl | -45.1 | addition |
| C[C@H](O)N(C)B[C@@H]1CNC(Cl)=N1 | -28.2 | addition |
| BN(C)C(C)OC1=NCC=N1.Cl | -10.6 |  |
| BN(C)[C@H](O)C[C@@H]1CNC(Cl)=N1 | -21.8 | addition |

# CSN1C2=CC21.O=C1C=CN=N1

| product | reaction energy (kcal/mol) | kind |
|---|---|---|
| CSN1C=C[C@]12[C@H]1C(=O)N=N[C@H]12 | -70.6 |  |

# O=C1CCNOC1=O

| product | reaction energy (kcal/mol) | kind |
|---|---|---|
| C=NOC(=O)C(=C)O | 12.6 |  |
| N=CCC(=O)C(=O)O | -35.0 |  |
| O=C=C(O)CCN=O | 44.7 |  |

# C=CNC(C)(C)O

| product | reaction energy (kcal/mol) | kind |
|---|---|---|
| CC(C)=O.CC=N | 6.2 | loss of acetone |
| C=CN.CC(C)=O | 9.2 | loss of acetone |
| C=CN=C(C)C.O | 12.2 | loss of water |
| C=C(C)O.CC=N | 17.2 |  |
| C/C=N/C(C)(C)O | -5.3 | [1,3] hydrogen shift |
| C.C=CNC(C)=O | -5.4 | loss of methane |

# C=C=C(C)CON

| product | reaction energy (kcal/mol) | kind |
|---|---|---|
| C=C=C(C)C=O.N | -38.1 | loss of ammonia |

# BC=C=Cc1sccc1ON

| product | reaction energy (kcal/mol) | kind |
|---|---|---|
| BC(=C/N)/C=C1/SC=CC1=O | -66.0 |  |

# C/C(=C/CF)C(C)(C)Cl

| product | reaction energy (kcal/mol) | kind |
|---|---|---|
| C=C(C)/C(C)=C\CF.Cl | 13.9 | loss of hydrogen chloride |
| CC(C)=C(C)C(Cl)CF | -3.5 | [1,3] shift of a group |
| CC(C)=C(C)/C=C\F.Cl | 13.4 | loss of hydrogen chloride |
| C=CC(C)(F)C(C)(C)Cl | -6.2 | [1,3] shift of a group |
| C=C=C(C)C(C)(C)Cl.F | 16.6 | loss of hydrogen fluoride |
| CC(C)(Cl)[C@]1(C)C[C@@H]1F | 4.7 |  |